Lowest calculated barriers found (electronic energies, gas phase; reactants and products apart; from a machine-learned potential, ±0.8 kcal/mol)

# NC1=C=NSN1.O=C/C=N\O

| product | reaction energy (kcal/mol) | barrier (kcal/mol) | kind |
|---|---|---|---|
| N=c1cns[nH]1.O=C/C=N\O | -35 | -13 |  |
| N=c1cns[nH]1.O=C/C=[NH+]\[O-] | -28 | -12 |  |